Computed reactions, easiest found (electronic energies, gas phase; products apart; closed-shell steps only; ±3 kJ/mol)

COC(N)(OC)C(C)CC=O
- C=C(C)C(N)(OC)OC.C=O: Ea = 328 kJ/mol   reaction energy +130 kJ/mol
- COC(NC=O)(OC)C(C)C: Ea = 377 kJ/mol   reaction energy -33 kJ/mol
- CCCC=O.COC(=N)OC: Ea = 412 kJ/mol   reaction energy +36 kJ/mol